Retro-[2+2] cycloaddition, calculated reaction energy and barrier (gas phase, no zero-point energy; products apart, ions in contact; closed-shell steps only)

(reaction energy, barrier; kcal/mol)
CCS[C@H]1C[C@H](C)O1>>C=CC.CCSC=O  1.0 ± 0.6  61.9 ± 0.6
CO/C([O-])=N\CC1CCC1>>C=C.C=CC/N=C(/[O-])OC  16.6 ± 0.7  68.5 ± 2.2
CCCC1(SCN)OCP1>>C=O.CCCC(=P)SCN  14.8 ± 0.7  45.0 ± 0.8
NC1=NC(F)(Cl)N1C=O>>N#CN.O=C/N=C(\F)Cl  18.8 ± 0.6  58.5 ± 0.6
C[C@]1(Br)NC[C@H]1C=O>>C=CC=O.CC(=N)Br  8.3 ± 0.6  60.4 ± 2.1
C=C=CCC1OC(=N)O1>>C=C=CCC=O.N=C=O  -8.1 ± 0.6  35.9 ± 0.6
C[C@]1(N)CO[C@]1(S)ON>>C=C(C)N.NOC(=O)S  -12.2 ± 0.6  57.4 ± 0.6
N[C@H]1OC[C@]1(Cl)CCl>>C=O.N/C=C(\Cl)CCl  12.8 ± 0.6  45.0 ± 0.6
CC(=C=O)[C@]12CO[C@H]1C2>>C=O.CC(=C=O)C1=CC1  25.2 ± 0.4  68.3 ± 2.0
CC#C[C@@H]1C[C@H](Br)C1>>C=CBr.C=CC#CC  24.0 ± 0.6  58.6 ± 2.1